Computed barriers and reaction energies (electronic energies, gas phase; products apart; closed-shell steps only; from a machine-learned potential)

CN[CH:2](/N=[CH:1]/C)[O:3][CH3:4]>>CN/[CH:2]=N/[CH2:1]C.[O:3]=[CH2:4]
broken C2–O3, C4–H5; formed C1–H5
barrier 1.72 ± 0.02 eV, ΔE 0.42 ± 0.02 eV

C/C=N/[CH:1]([NH:2]C)[O:3]C>>C/C=N/[CH:1]=[N:2]\C.C[OH:3]
broken C1–O3, N2–H4; formed O3–H4
barrier 2.12 ± 0.03 eV, ΔE 0.64 ± 0.02 eV

C/C=N/[CH:1]([NH:2]C)[O:3]C>>C/C=N/[CH:1]=[N:2]/C.C[OH:3]
broken C1–O3, N2–H4; formed O3–H4
barrier 2.44 ± 0.02 eV, ΔE 0.58 ± 0.02 eV

C/C=[N:1]/[CH:2](OC)[NH:3]C>>CC=[NH:1].CO/[CH:2]=[N:3]\C
broken N1–C2, N3–H4; formed N1–H4
barrier 2.67 ± 0.02 eV, ΔE 0.62 ± 0.02 eV

C[C:1](C)=C(F)/N=C\[NH2:2]>>C[CH:1](C)/C(F)=N\C=[NH:2]
broken N2–H3; formed C1–H3
barrier 1.39 ± 0.02 eV, ΔE 0.03 ± 0.02 eV

CC(C)=[C:1](/N=C\[NH2:3])[F:2]>>CC(C)=[C:1]=NC=[NH:3].[FH:2]
broken C1–F2, N3–H4; formed F2–H4
barrier 1.45 ± 0.02 eV, ΔE 1.25 ± 0.02 eV

CC(=C(F)/N=[CH:2]\N)[CH3:1]>>CC(/C(F)=N\[CH2:2]N)=[CH2:1]
broken C1–H3; formed C2–H3
barrier 2.16 ± 0.02 eV, ΔE 0.46 ± 0.02 eV

O=C/C(C[NH2:1])=C(\F)[OH:2]>>O=C/C(C[NH3+:1])=C(\F)[O-:2]
broken O2–H3; formed N1–H3
barrier 0.45 ± 0.02 eV, ΔE 0.10 ± 0.02 eV

NC/C(C=[O:1])=[C:2](\O)F>>NCC1=C[O:1][C:2]1(O)F
formed O1–C2
barrier 2.29 ± 0.02 eV, ΔE 1.28 ± 0.02 eV

N[CH2:1]/C(C=O)=C(/F)[OH:2]>>N/[CH:1]=C(/C=O)C(F)=[O:2].[H:3][H:4]
broken C1–H3, O2–H4; formed H3–H4
barrier 2.38 ± 0.02 eV, ΔE 0.23 ± 0.02 eV

NC/C(C=O)=[C:1](\[OH:2])[F:3]>>NCC(C=O)=[C:1]=[O:2].[FH:3]
broken C1–F3, O2–H4; formed F3–H4
barrier 2.56 ± 0.02 eV, ΔE 0.62 ± 0.02 eV

C/C(C=[C:1](C)C)=[C:2](\F)Cl>>CC1=C[C:1](C)(C)[C:2]1(F)Cl
formed C1–C2
barrier 1.86 ± 0.03 eV, ΔE 0.04 ± 0.03 eV

C=C1OC(C)=CC(=[CH2:1])N1[CH3:2]>>C=C1OC(C)=C[C-]([CH3:1])[N+]1=[CH2:2]
broken C2–H3; formed C1–H3
barrier 2.26 ± 0.03 eV, ΔE 1.35 ± 0.03 eV

C=C1C=C(C)[O:1][C:2](=[CH2:3])N1C>>C=C(/C=C(/C)[OH:1])N(C)[C:2]#[CH:3]
broken O1–C2, C3–H4; formed O1–H4
barrier 2.86 ± 0.03 eV, ΔE 1.56 ± 0.03 eV

CC1=C[C:2](=[CH2:1])[N:4](C)C(=[CH2:3])O1>>C/C(=C/[C:2]#[CH:1])O/C([CH3:3])=[N:4]/C
broken C1–H5, C2–N4; formed C3–H5
barrier 3.80 ± 0.03 eV, ΔE 1.24 ± 0.03 eV

C=C1C=C([CH3:1])OC(=C)[N:2]1C>>C=C1[CH-]C(=[CH2:1])OC(=C)[NH+:2]1C
broken C1–H3; formed N2–H3
barrier 4.05 ± 0.04 eV, ΔE 2.59 ± 0.03 eV

C=N[CH:1]1BN[C:2](C)([CH3:3])C1>>C=N[C:1]1=[BH-][NH+]=[C:2](C)C1.[CH4:3]
broken C1–H4, C2–C3; formed C3–H4
barrier 3.54 ± 0.03 eV, ΔE 1.83 ± 0.03 eV

C=NC1B[NH:1][C:2](C)([CH3:3])C1>>C=NC(B[NH2:1])C[C:2](C)=[CH2:3]
broken N1–C2, C3–H4; formed N1–H4
barrier 3.67 ± 0.03 eV, ΔE 0.50 ± 0.03 eV

C=NC1B[NH:1][C:2](C)(C)[CH2:3]1>>C=NC(B[NH2:1])[CH:3]=[C:2](C)C
broken N1–C2, C3–H4; formed N1–H4
barrier 3.96 ± 0.03 eV, ΔE 0.44 ± 0.03 eV

C=NC1B[NH:1][C:2](C)([CH3:3])C1>>C=NC1B[N:1]=[C:2](C)C1.[CH4:3]
broken N1–H4, C2–C3; formed C3–H4
barrier 4.53 ± 0.03 eV, ΔE 1.52 ± 0.03 eV

C1N[CH:1]2O[N:2]12>>C1[NH+]=[CH:1]O[N-:2]1
broken C1–N2
barrier 1.19 ± 0.02 eV, ΔE 0.28 ± 0.02 eV

C1N[CH:1]2[O:2][N:3]12>>C1N[C:1](=[O:2])[NH:3]1
broken C1–H4, O2–N3; formed N3–H4
barrier 1.73 ± 0.09 eV, ΔE -3.22 ± 0.02 eV

C1[NH:1][CH:2]2[O:3][N:4]12>>C1[NH:1][N:4]1[CH:2]=[O:3]
broken N1–C2, O3–N4; formed N1–N4
barrier 1.81 ± 0.09 eV, ΔE -1.32 ± 0.02 eV

CCCCC(Cl)[C:1](C(=[O:3])[OH:4])=[S:2]>>CCCC[C@H](Cl)[C@@:1]1([SH:2])C(=[O:4])[O:3]1
broken O4–H5; formed C1–O3, S2–H5
barrier 1.54 ± 0.03 eV, ΔE 1.06 ± 0.03 eV

CCCCC(Cl)[C:1](=[S:2])[C:3](=O)[OH:4]>>CCCC[C@H](Cl)[C@@:1]1([OH:4])[S:2][C:3]1=O
broken C3–O4; formed C1–O4, S2–C3
barrier 2.26 ± 0.03 eV, ΔE 0.70 ± 0.03 eV

CCC[CH2:1][CH:2](C(=S)C(=O)O)[Cl:3]>>CCC/[CH:1]=[CH:2]/C(=S)C(=O)O.[ClH:3]
broken C1–H4, C2–Cl3; formed Cl3–H4
barrier 2.44 ± 0.03 eV, ΔE 0.55 ± 0.03 eV

CCCCC(Cl)[C:1](=S)[C:2](=O)[OH:3]>>CCCCC(Cl)[CH:1]=S.O=[C:2]=[O:3]
broken C1–C2, O3–H4; formed C1–H4
barrier 3.19 ± 0.03 eV, ΔE -0.35 ± 0.03 eV